Loss of hydrogen fluoride, calculated barrier (electronic energies, gas phase; closed-shell steps only; machine-learned potential, ±0.03 eV)

barrier in eV
CNC(NC)[C@@H]([SiH2]O)[C@@H](C)F | C/C=C(/[SiH2]O)C(NC)NC.F | 2.43
C[C@@]1(F)NC[C@](N)(Br)S1 | CC1=NCC(N)(Br)S1.F | 1.61
C[C@@H]1[C@@H](F)P2C=C[C@H]1S2 | CC1=CP2C=CC1S2.F | 2.87
CP[C@@H](ON)[C@](C)(F)SC | C=C(SC)C(ON)PC.F | 2.83
CCC(F)(F)C1=CCOC1Br | CC/C(F)=C1\C=COC1Br.F | 3.57
CP[C@@H](ON)[C@](C)(F)SC | CS[C@]1(C)[C@H](ON)P1C.F | 2.06
C=CSC(C=C)C(F)(F)F | C=CSC(C=C)=C(F)F.F | 3.22
C/N=C\C(F)NN | C/N=C\C=N/N.F | 1.78
O=C1C=C(CF)NNC1F | F.O=c1cn[nH]c(CF)c1 | 1.75
CC(C)C(=N)C(N)[SiH2]NCF | C=N[SiH2]C(N)C(=N)C(C)C.F | 1.84
C[C@@H](O)N1CN[C@@]1(N)F | C=N/C(N)=N/C(C)O.F | 2.32
O=P(O)(O)O[C@@H]1CCC[C@@H](F)C1 | F.O=P(O)(O)OC1C=CCCC1 | 2.95
C/C(F)=C(\O)CCN | C=C=C(O)CCN.F | 3.56
B[C@@H](C)O[C@](F)(CN)NC | BC(C)O/C(CN)=N\C.F | 1.54
O=P(O)(O)O[C@@H]1CCC[C@@H](F)C1 | F.O=P(O)(O)OC1CC=CCC1 | 2.96
N[C@@H]1CO[C@@H](F)C1 | F.N[C@@]12CO[C@@H]1C2 | 3.52
CC[C@@H](O)[C@@H](O)F | CCC(O)C=O.F | 2.02
C#C[C@@H](C)[C@H]([SiH2]N)[C@@H](O)F | C#C[C@@H](C)[C@@H](C=O)[SiH2]N.F | 1.91
C=CC(CC(=O)O)S/C=C/C(F)(F)F | C=CC(CC(=O)O)SC=C=C(F)F.F | 3.82
NC1(F)C=CCON1 | F.NC1=NOCC=C1 | 1.42